Calculated reactions, lowest barriers found (gas phase, no zero-point energy; products apart; from a machine-learned potential)

Reactions of C=CC(Br)C#N
  N#C/C=C/CBr   barrier 180 ± 9 kJ/mol   reaction energy -25 ± 2 kJ/mol
  N#C/C=C\CBr   barrier 186 ± 9 kJ/mol   reaction energy -27 ± 2 kJ/mol
  C=CC=C=NBr   barrier 195 ± 9 kJ/mol   reaction energy +153 ± 2 kJ/mol
  C=CC1(Br)C=N1   barrier 326 ± 9 kJ/mol   reaction energy +157 ± 2 kJ/mol
  N=C1C=CC1Br   barrier 430 ± 2 kJ/mol   reaction energy +74 ± 2 kJ/mol

* * *

Reactions of CC(N)OC1=CCO1
  CC=N.O=C1CCO1   barrier 89 ± 2 kJ/mol   reaction energy -63 ± 2 kJ/mol
  C=CC(=O)OC(C)N   barrier 90 ± 2 kJ/mol   reaction energy -176 ± 2 kJ/mol
  CC=N.OC1=CCO1   barrier 142 ± 2 kJ/mol   reaction energy +75 ± 2 kJ/mol